Substituent effects on [R]CC#N with formaldehyde oxide ([3+2] cycloaddition), calculated (gas phase, no zero-point energy; relative to separate molecules; lowest routes found; machine-learned potential, ±0.6 kcal/mol)

R = dimethylphosphino: C=[O+][O-].CP(C)CC#N → CP(C)CC1=NCOO1

barrier, reaction energy (kcal/mol)
methylsulfonyl: -5.3, -57.7
dimethylphosphino: -3.2, -55.3
vinyl: -2.9, -55.2
H: -2.5, -55.3
2-hydroxyethyl: -2.3, -55.7